Calculated reactions, lowest barriers found (gas phase, electronic energies; products apart; closed-shell steps only)

{"reactant": "NCC([SiH3])C1=C(CS)CCC1", "reactions_kcal_mol": [{"product": "C=C([SiH3])C1=C(CS)CCC1.N", "reaction_energy": 14, "barrier": 60, "error": 1, "type": "loss of ammonia"}, {"product": "NC/C=C1/CCC/C1=C/S.[SiH4]", "reaction_energy": 32, "barrier": 73, "error": 1}, {"product": "C=N.[SiH3]CC1=C(CS)CCC1", "reaction_energy": 22, "barrier": 103, "error": 1}]}

---

{"reactant": "C[C@H](C=N)[C@@H](C)O[SiH3]", "reactions_kcal_mol": [{"product": "C[C@@H]1[CH-][NH2+][SiH2]O[C@@H]1C", "reaction_energy": 36, "barrier": 57, "error": 2}, {"product": "C[C@@H]1CN[SiH2]O[C@@H]1C", "reaction_energy": -35, "barrier": 57, "error": 1}, {"product": "C#N.CCC(C)O[SiH3]", "reaction_energy": 9, "barrier": 103, "error": 1, "type": "loss of hydrogen cyanide"}]}